Reactions found by calculation (electronic energies, gas phase; reactants and products apart; closed-shell steps only; from a machine-learned potential)

reactant: C[C:4](=C=[N:3][CH2:2][CH3:1])CF
product: C[CH:4](C#[N:3])CF.[CH2:1]=[CH2:2]
bonds: broken C1–H5, C2–N3; formed C4–H5
barrier: 39.9 ± 0.6 kcal/mol
reaction energy: -2.6 ± 0.6 kcal/mol

reactant: C(#C[CH:2]1C=[CH:3]1)[OH:1].CP1O[C:4](=[O:5])S1
product: CP1O[C:4](/[CH:3]=C/[CH:2]=C=C=[O:1])([OH:5])S1
bonds: broken O1–H6, C2–C3; formed C3–C4, H6–O5
barrier: 40.3 ± 0.9 kcal/mol
reaction energy: -51.4 ± 0.8 kcal/mol

reactant: CON[CH:1]([NH2:2])[OH:3]
product: CON[CH:1]=[O:3].[NH3:2]
bonds: broken C1–N2, O3–H4; formed N2–H4
barrier: 43.5 ± 0.4 kcal/mol
reaction energy: 4.4 ± 0.4 kcal/mol

reactant: CO[NH:1][CH:2](N)[OH:3]
product: CO/[N:1]=[CH:2]\N.[OH2:3]
bonds: broken N1–H4, C2–O3; formed O3–H4
barrier: 44.1 ± 0.4 kcal/mol
reaction energy: 0.3 ± 0.4 kcal/mol

reactant: CON[CH:1]([NH2:2])[OH:3]
product: CON[CH:1]=[NH:2].[OH2:3]
bonds: broken C1–O3, N2–H4; formed O3–H4
barrier: 49.1 ± 0.4 kcal/mol
reaction energy: 12.0 ± 0.4 kcal/mol

reactant: CO[NH:1][CH:2](N)[OH:3]
product: CO/[N:1]=[CH:2]/N.[OH2:3]
bonds: broken N1–H4, C2–O3; formed O3–H4
barrier: 50.8 ± 0.5 kcal/mol
reaction energy: 4.3 ± 0.4 kcal/mol

reactant: CO[NH:1]C(O)[NH2:2]
product: CO[N-:1]C(O)[NH3+:2]
bonds: broken N1–H3; formed N2–H3
barrier: 54.1 ± 0.4 kcal/mol
reaction energy: 48.5 ± 0.4 kcal/mol